Loss of methane, calculated barrier and reaction energy (gas phase, electronic energies; products apart; closed-shell steps only; from a machine-learned potential)

barrier, reaction energy in eV
CC/C=N\CC(=O)CC → C.C=C/N=C/C(=O)CC: 3.35 ± 0.03, 0.63 ± 0.03
CC/C(=N\SC)OC → C.C/C=C(/N=S)OC: 3.36 ± 0.02, 1.98 ± 0.09
C=C(CC)NC(C)=S → C.C=C(CC)N=C=S: 3.77 ± 0.02, 0.37 ± 0.02
CC1CC(=S)PN1 → C.S=C1CC=NP1: 3.85 ± 0.09, 0.78 ± 0.02
C[C@@]1(O)C=C[C@]1(C)CCO → C.CC1(CCO)C=CC1=O: 3.92 ± 0.02, 0.22 ± 0.02
COC(C)(N)COC[SiH3] → C.COC(=[NH2+])COC[SiH2-]: 4.09 ± 0.03, 2.73 ± 0.03